Computed reactions, easiest found (gas phase, electronic energies; from a machine-learned potential, ±0.8 kcal/mol)

CC1=CC(C)OC(O)=C1C#N
- C/C=C\C(C)=C(\C#N)C(=O)O: activation energy 21.4 kcal/mol, ΔE = -1.3 kcal/mol  (ring opening)
- CC1=CC(C)OC(=O)C1=C=N: activation energy 39.2 kcal/mol, ΔE = +9.1 kcal/mol  ([1,5] hydrogen shift)
- C/C(=C/C(C)O)C(=C=O)C#N: activation energy 47.6 kcal/mol, ΔE = +23.0 kcal/mol
- CC1=CC(C)=C(C#N)C(O)O1: activation energy 51.9 kcal/mol, ΔE = -0.7 kcal/mol  ([1,5] hydrogen shift)
- CC1=C(C#N)C(C)(O)OC=C1: activation energy 69.7 kcal/mol, ΔE = +0.2 kcal/mol  ([1,5] shift of a group)
- CC1=C(C#N)C(=O)OC(C)C1: activation energy 77.4 kcal/mol, ΔE = -14.1 kcal/mol  ([1,5] hydrogen shift)